Lowest calculated barriers found (gas phase, electronic energies; products apart; closed-shell steps only)

product, barrier, reaction energy (kcal/mol)

COP(=O)(OC)c1ccc(C=O)cc1
COP1(O)(c2ccc(C=O)cc2)CO1	68.6 ± 1.0	48.7 ± 1.0

---

CC(F)=C=C(Cl)C1(Cl)CN1
C/C(F)=C1/CNC(Cl)=C1Cl	41.3 ± 0.7	-44.2 ± 0.7
CC(F)=C=C(Cl)C1=NC1.Cl	42.9 ± 0.7	21.3 ± 0.7
C/C(F)=C\[C@@]1(Cl)N2C[C@]21Cl	45.5 ± 0.7	-2.6 ± 0.7
C/C(F)=C\C(Cl)=C(\Cl)C=N	52.1 ± 2.1	-36.0 ± 0.7
CC(F)(C#CCl)CC(=N)Cl	53.7 ± 0.7	-16.9 ± 0.7
CC(F)=C=C(Cl)C(=N)CCl	54.7 ± 0.7	-21.3 ± 0.7
C/N=C(/Cl)C(Cl)=C=C(C)F	63.0 ± 0.7	-11.1 ± 0.7